Calculated reactions, lowest barriers found (electronic energies, gas phase; products apart)

C#CSC1CCN1O
→ [CH-]=C1SC2CC[N+]12O: activation energy 39.4 ± 0.6 kcal/mol, energy change +36.5 ± 0.6 kcal/mol
→ C=C=S.ON1C=CC1: activation energy 48.5 ± 0.6 kcal/mol, energy change +18.1 ± 0.6 kcal/mol
→ C#C/[S+]=C/CC[N-]O: activation energy 51.6 ± 2.1 kcal/mol, energy change +41.4 ± 2.1 kcal/mol
→ C#CSC1=NCC1.O: activation energy 63.4 ± 0.6 kcal/mol, energy change -20.5 ± 0.6 kcal/mol
→ C#CSC1CC=N1.O: activation energy 66.3 ± 0.6 kcal/mol, energy change -17.4 ± 0.6 kcal/mol
→ C1=NCC1.OC=C=S: activation energy 67.1 ± 2.1 kcal/mol, energy change -12.2 ± 0.6 kcal/mol
→ C#CSC(CC)N=O: activation energy 97.9 ± 0.6 kcal/mol, energy change -0.3 ± 0.6 kcal/mol

C=NCC#CF
→ C#N.C=C=CF: activation energy 34.5 ± 0.5 kcal/mol, energy change -11.8 ± 0.4 kcal/mol
→ FC1=CC=NC1: activation energy 62.4 ± 0.4 kcal/mol, energy change -55.9 ± 0.4 kcal/mol
→ C=N/C=C/[C]F: activation energy 69.9 ± 0.4 kcal/mol, energy change +20.8 ± 2.0 kcal/mol

C=C[C@@H](F)[C@@](N)(O)CC
→ C=CC(F)C(=O)CC.N: activation energy 41.5 ± 0.6 kcal/mol, energy change +10.1 ± 0.6 kcal/mol
→ C/C=C\F.CCC(N)=O: activation energy 45.9 ± 0.6 kcal/mol, energy change -1.0 ± 0.6 kcal/mol
→ C/C=C\F.CCC(=N)O: activation energy 51.0 ± 0.6 kcal/mol, energy change +10.3 ± 0.6 kcal/mol
→ C/C=C/F.CCC(=N)O: activation energy 54.0 ± 0.6 kcal/mol, energy change +10.9 ± 0.6 kcal/mol
→ C=CC(F)C(=N)CC.O: activation energy 56.5 ± 0.6 kcal/mol, energy change +14.6 ± 0.6 kcal/mol
→ CC[C@]1(N)O[C@@H](C)[C@H]1F: activation energy 70.3 ± 0.7 kcal/mol, energy change +4.3 ± 0.6 kcal/mol
→ C=C=CC(N)(O)CC.F: activation energy 75.0 ± 0.6 kcal/mol, energy change +25.9 ± 0.6 kcal/mol